Loss of ketene, calculated (gas phase, no zero-point energy; products apart; closed-shell steps only; ±0.7 kcal/mol)

barrier, reaction energy in kcal/mol
- C#COC(C)(CC)CSC → C=C=O.CC/C(C)=C/SC: 30.2, -15.7
- C#COC(C)(CC)CSC → C/C=C(\C)CSC.C=C=O: 30.7, -14.1
- C#COC(C)(CC)CSC → C=C(CC)CSC.C=C=O: 31.9, -14.6
- C=C(C)C(C(=C)O)C(C)=N → C=C(C)/C=C(/C)N.C=C=O: 44.0, 18.3
- C#CNC(=C)O → C#CN.C=C=O: 47.3, 14.6
- C=C(O)C(C)/N=C/C → C/C=N/CC.C=C=O: 59.0, 19.5
- C=C(O)C(C)/N=C/C → C/C=N\CC.C=C=O: 59.1, 23.1
- C#CC(C)(N=O)C(C)=O → C=C=C(C)N=O.C=C=O: 61.1, 20.0
- CC(=O)O/C=C/B(O)O → C=C=O.O/C=C/B(O)O: 70.2, 32.7
- CC(=O)N/C=C/B(O)O → C=C=O.N=CCB(O)O: 70.4, 35.5
- CC(=O)OCOS(C)(=O)=O → C=C=O.CS(=O)(=O)OCO: 72.4, 35.0
- CC(=O)CCOS(C)(=O)=O → C=C=O.CCOS(C)(=O)=O: 93.9, 28.7